Easiest reactions found, calculated (gas phase, electronic energies; reactants and products apart)

reaction, barrier, reaction energy (kcal/mol)
C1=CCC=C1.OB(O)CF >> OB(CF)OC1C=CCC1  48.4 ± 0.7  -9.8 ± 0.7
C1=CCC=C1.OB(O)CF >> OB(O)[C@@H](F)[C@@H]1C=CCC1  52.4 ± 2.1  -20.3 ± 0.7
C1=CCC=C1.OB(O)CF >> OB(CF)OC1CC=CC1  54.3 ± 0.7  -9.8 ± 0.7
C1=CCC=C1.OB(O)CF >> OB(O)[C@@H](F)[C@H]1C=CCC1  55.7 ± 2.1  -18.0 ± 0.7
C1=CCC=C1.OB(O)CF >> F.OB(O)CC1C=CC=C1  76.1 ± 0.7  -12.6 ± 0.7
C1=CCC=C1.O=C(O)CCF >> O=C(CCF)OC1C=CCC1  31.6 ± 0.8  -12.3 ± 0.8
C1=CCC=C1.O=C(O)CCF >> O[C@@]1(CCF)O[C@H]2C=C[C@@H]1C2  33.5 ± 0.8  6.1 ± 0.8
C1=CCC=C1.O=C(O)CCF >> O=C(CCF)OC1CC=CC1  36.4 ± 0.8  -12.4 ± 0.8
C1=CCC=C1.O=C(O)CCF >> O=C(O)[C@@H](CF)[C@H]1C=CCC1  47.6 ± 0.8  -18.9 ± 0.8
C1=CCC=C1.O=C(O)CCF >> O/C(=C/CF)OC1CC=CC1  48.2 ± 0.8  13.6 ± 0.8
C1=CCC=C1.O=C(O)CCF >> O=C(O)C[C@@H](F)[C@H]1C=CCC1  56.3 ± 0.8  -21.9 ± 0.8
C1=CCC=C1.O=C(O)CCF >> O=C(O)C[C@@H](F)[C@@H]1C=CCC1  58.5 ± 0.8  -22.5 ± 0.8
C1=CCC=C1.O=C(O)CCF >> OC(CCF)OC1C=CC=C1  61.2 ± 0.8  16.0 ± 0.8
C1=CCC=C1.CS(=O)(=O)CF >> CS(=O)(=O)[C@@H](F)[C@@H]1C=CCC1  47.9 ± 0.8  -24.1 ± 0.8
C1=CCC=C1.CS(=O)(=O)CF >> CS(=O)(O)(CF)C1C=CC=C1  52.1 ± 0.8  46.1 ± 0.9
C1=CCC=C1.CS(=O)(=O)CF >> CS1(=O)(CF)OC2CC=CC21  55.7 ± 0.8  41.4 ± 0.8
C1=CCC=C1.CS(=O)(=O)CF >> C=S(=O)(CF)OC1C=CCC1  59.4 ± 0.8  34.7 ± 0.8
C1=CCC=C1.CS(=O)(=O)CF >> CS1(=O)(CF)OC2C=CC1C2  65.7 ± 0.9  45.5 ± 0.8
C1=CCC=C1.CS(=O)(=O)CF >> CS(=O)(=CF)OC1CC=CC1  65.8 ± 0.8  40.3 ± 0.8
C1=CCC=C1.FCS >> FCSC1C=CCC1  27.2 ± 0.6  -20.7 ± 0.6
C1=CCC=C1.FCS >> FCSC1CC=CC1  46.1 ± 0.6  -18.7 ± 0.6
C1=CCC=C1.FCS >> F[C@@H](S)[C@H]1C=CCC1  51.1 ± 0.6  -22.8 ± 0.6
C1=CCC=C1.FCS >> F[C@@H](S)[C@@H]1C=CCC1  52.6 ± 0.6  -22.6 ± 0.6